Computed reactant, transition state and product (electronic energies, gas phase; ±0.7 kcal/mol)

N#Cc1ccc(CF)cc1.O=[N+]=O → N#CC1=C[C@@H]2C(CF)=C[C@H]1O[N+]2=O ([4+2] cycloaddition)

19
reactant, positions in Å
C 0.1 -2.3 -1.1
F -0.7 -2.9 -0.3
C 0.3 -0.9 -0.6
C 0.3 -0.6 0.8
C 0.5 0.7 1.3
C 0.6 1.7 0.5
C 0.7 3.1 1.0
N 0.8 4.1 1.4
C 0.5 1.5 -0.9
C 0.3 0.2 -1.4
H 1.1 -2.8 -1.1
H -0.3 -2.3 -2.1
H 0.3 -1.5 1.5
H 0.6 0.8 2.4
H 0.5 2.4 -1.6
H 0.3 0.1 -2.5
O -2.2 0.5 0.3
N -1.9 -0.4 0.9
O -2.2 -1.3 1.7

19
transition state, 11.8 kcal/mol above the reactant
C 0.4 -2.3 -1.1
F -0.5 -3.1 -0.3
C 0.3 -0.9 -0.6
C -0.0 -0.6 0.8
C 0.6 0.6 1.4
C 0.5 1.7 0.6
C 0.8 3.0 0.9
N 1.1 4.1 1.2
C -0.1 1.4 -0.7
C 0.2 0.2 -1.4
H 1.4 -2.7 -0.9
H 0.2 -2.4 -2.1
H -0.0 -1.5 1.5
H 0.9 0.6 2.4
H -0.5 2.3 -1.3
H 0.2 0.1 -2.5
O -1.9 0.8 0.1
N -1.6 -0.2 0.8
O -2.3 -0.9 1.4

19
product, 1.1 kcal/mol relative to the reactant
C 0.6 -2.3 -1.0
F -0.3 -3.2 -0.4
C 0.2 -0.9 -0.6
C -0.2 -0.7 0.8
C 0.6 0.6 1.4
C 0.4 1.6 0.6
C 0.9 2.9 0.8
N 1.3 4.0 0.9
C -0.5 1.3 -0.6
C 0.0 0.2 -1.4
H 1.6 -2.6 -0.6
H 0.6 -2.4 -2.1
H -0.2 -1.5 1.5
H 1.1 0.5 2.3
H -0.8 2.2 -1.2
H 0.2 0.2 -2.4
O -1.8 0.9 0.0
N -1.6 -0.2 0.8
O -2.5 -0.7 1.3

Bond lengths, start to saddle to product (Å; atoms in order): C4–N18 2.15, 1.65, 1.52; C9–O17 3.14, 2.11, 1.51


C/C(BO)=C1/OCN1C → C=[N+](C)/C([O-])=C(\C)BO (ring opening)

19
reactant, positions in Å
C 0.0 -0.5 -2.0
C -0.8 0.0 -0.9
B -2.3 0.2 -0.9
O -3.1 0.7 0.1
C -0.1 0.4 0.2
O -0.6 1.0 1.4
C 0.7 0.9 2.0
N 1.2 0.4 0.7
C 2.0 -0.8 0.7
H -0.5 -0.2 -3.0
H 1.0 -0.1 -2.1
H 0.1 -1.6 -2.0
H -2.9 -0.2 -1.9
H -2.6 0.9 0.8
H 0.7 0.1 2.8
H 1.0 1.9 2.3
H 2.2 -1.0 -0.4
H 1.5 -1.6 1.2
H 3.0 -0.6 1.2

19
transition state, 30.3 kcal/mol above the reactant
C 0.1 -0.2 -2.0
C -0.8 0.1 -0.8
B -2.3 0.0 -1.0
O -3.1 0.4 0.0
C -0.2 0.5 0.4
O -0.8 1.0 1.4
C 1.1 1.0 1.9
N 1.1 0.3 0.8
C 1.7 -1.0 0.7
H -0.3 0.2 -2.9
H 1.1 0.1 -1.9
H 0.2 -1.3 -2.2
H -2.8 -0.4 -1.9
H -2.6 0.8 0.8
H 1.5 0.6 2.8
H 0.9 2.1 1.9
H 2.1 -1.2 -0.3
H 1.1 -1.8 1.0
H 2.6 -1.0 1.4

19
product, 4.6 kcal/mol relative to the reactant
C -0.1 -0.8 -1.7
C -0.8 0.0 -0.7
B -2.3 0.4 -1.1
O -3.1 1.2 -0.3
C -0.4 0.5 0.5
O -1.0 1.3 1.3
C 1.3 0.8 2.2
N 1.0 0.2 1.1
C 1.9 -0.7 0.5
H -0.7 -0.9 -2.6
H 0.9 -0.4 -2.0
H 0.2 -1.8 -1.3
H -2.7 0.0 -2.2
H -2.6 1.4 0.5
H 2.2 0.6 2.6
H 0.5 1.4 2.6
H 2.3 -0.4 -0.5
H 1.4 -1.7 0.3
H 2.8 -0.9 1.1

Changing bonds at start, saddle and product (Å; atoms numbered as listed): O6–C7 1.44, 1.99, 2.52


C=C1CC(=O)OC1SC → C=S.CC1=COC(=O)C1

17
reactant, positions in Å
C -0.3 -1.1 -1.4
C 0.1 -0.0 -0.8
C -0.1 1.4 -1.2
C 1.1 2.0 -0.5
O 1.6 3.1 -0.7
O 1.6 1.2 0.4
C 0.9 -0.0 0.5
S -0.2 0.2 1.9
C -1.0 -1.5 1.9
H -0.9 -1.1 -2.4
H -0.1 -2.1 -1.1
H -0.0 1.6 -2.3
H -1.0 1.8 -0.8
H 1.5 -0.9 0.6
H -0.2 -2.2 2.0
H -1.6 -1.6 1.0
H -1.6 -1.5 2.8

17
transition state, 40.9 kcal/mol above the reactant
C -0.4 -1.3 -0.9
C 0.3 -0.2 -0.7
C -0.1 1.2 -1.1
C 1.1 2.1 -0.5
O 1.3 3.2 -0.5
O 1.9 1.2 0.2
C 1.4 -0.0 0.2
S 0.1 -0.1 2.1
C -1.2 -1.2 1.7
H -1.3 -1.3 -1.6
H 0.1 -2.3 -0.8
H -0.1 1.4 -2.2
H -1.0 1.6 -0.6
H 2.1 -0.8 0.5
H -1.1 -2.2 2.0
H -1.0 -1.3 0.3
H -2.2 -0.8 1.7

17
product, 20.1 kcal/mol relative to the reactant
C -0.3 -1.4 -1.1
C 0.4 -0.2 -0.8
C -0.0 1.2 -1.0
C 1.2 2.1 -0.5
O 1.3 3.3 -0.5
O 2.1 1.2 -0.1
C 1.7 -0.1 -0.3
S -0.3 -0.1 2.4
C -1.6 -1.1 2.5
H -0.6 -1.4 -2.2
H 0.2 -2.3 -0.8
H -0.2 1.5 -2.1
H -0.9 1.5 -0.4
H 2.3 -0.9 0.0
H -1.5 -2.1 3.0
H -1.3 -1.4 -0.5
H -2.6 -0.8 2.2

Bond lengths, start to saddle to product (Å; atoms in order): C7–S8 1.82, 2.33, 3.36; C9–H16 1.09, 1.42, 3.11; C1–H16 2.79, 1.30, 1.09